Addition, calculated (gas phase, no zero-point energy; relative to separate molecules; closed-shell steps only; from a machine-learned potential)

barrier, reaction energy in eV
C=C1CCO1.Cc1o[nH]soc1F | Cc1on(C2(C)CCO2)soc1F | 1.51 ± 0.04 | -0.95 ± 0.04
C=C(Cl)N(C)S.CC#COCO | CC#CO[C@@H](O)[C@@](C)(Cl)N(C)S | 2.92 ± 0.04 | -1.20 ± 0.04
C#CCB(C)O.C=C(N)[SiH2]Br | C=C(N)[SiH](Br)C(=C)CB(C)O | 2.16 ± 0.03 | -1.78 ± 0.03
FC1CCON1.N/C(C=S)=C\F | N/C(=C/S[C@@H]1C[C@@H](F)NO1)CF | 1.93 ± 0.09 | -0.87 ± 0.04
C/C(C=O)=C/Cl.ClCC1=CS1 | C/C(=C\[O-])[C@@H](Cl)[C@@H]1[S+]=C1CCl | 0.40 ± 0.03 | -0.24 ± 0.03
C=C1CN=C1C.CC(=S)/C=N\Cl | CC1=NC=C1CSC(C)/C=N\Cl | 1.61 ± 0.04 | 0.47 ± 0.04